Easiest reactions found, calculated (gas phase, electronic energies; reactants and products apart; closed-shell steps only)

Start: NS[C@]12CCC[C@@]1(N)C2

| product | barrier (kJ/mol) | reaction energy (kJ/mol) | kind |
|---|---|---|---|
| NSC1=C(N)CCCC1 | 382 ± 9 | -66 ± 3 |  |
| CCCC1(SN)CC1=N | 461 ± 3 | +109 ± 3 |  |

Start: C=CC=C.CCOS(C)(=O)=O

| product | barrier (kJ/mol) | reaction energy (kJ/mol) | kind |
|---|---|---|---|
| C=C[C@H]1C[C@@H]1C.CS(=O)(=O)O | 186 ± 3 | -1 ± 3 |  |
| C/C=C\CCS(=O)(=O)OCC | 240 ± 3 | -89 ± 3 | addition |
| C=CCCOS(=C)(=O)OCC | 276 ± 4 | +153 ± 3 | addition |
| CC/C=C\CS(=O)(=O)OCC | 345 ± 9 | -89 ± 3 |  |
| C=C=CCS(C)(=O)(O)OCC | 363 ± 3 | +269 ± 3 | addition |